Addition, calculated barrier and reaction energy (gas phase, electronic energies; relative to separate molecules; closed-shell steps only; ±0.8 kcal/mol)

barrier, reaction energy in kcal/mol
C#CC(=C)C=O.O=C(F)C1=CON1>>C#C[C@](C)(C=O)[C@@H]1ON=C1C(=O)F  25  -30
CC1=C(N2NO2)N1.S=CC#CCl>>C[C@]1([C@@H](S)C#CCl)N=C1N1NO1  -1  -55
C/C=C/C=O.NCON(O)O>>C/C=C/C(O)NCON(O)O  29  -10
N=C(O)OC=S.S=C1C=NC1>>O=C(NSC1C=NC1)OC=S  22  -28
N#CC=S.NSC1CN1>>N=C=CSN1CC1SN  34  6
CC1N=C1CBr.ClC1N=CCO1>>C[C@H]1N[C@@]1(CBr)[C@H]1COC(Cl)=N1  43  -37
CC/C(Cl)=C\Cl.O=C=CC#CCl>>C/C=C(\Cl)C(Cl)/C(C=C=O)=C/Cl  35  -48
C#C/C(C)=C/Cl.CC#CN(C)N>>C=C=C(C(=C)/C(C)=C/Cl)N(C)N  37  -42
NC1(Cl)C=NO1.O=C=C(F)P>>O/C(NC1(Cl)C=NO1)=C(/F)P  24  -23
CCSBCCl.FC1C=NOC1>>CCSB(CCl)N1CC(F)CO1  19  -42
C1PC2CN12.C=C=NC(F)=S>>C=C/N=C(/F)SP1CN2CC21  15  -45
CC(S)C=N.NC(O)C=O>>N=C[C@H](S)C[C@@H](O)[C@@H](N)O  84  -13
NC1=C(N)NC1.O=C1C=CN1S>>N=C1NC[C@]1(N)[C@H]1CN(S)C1=O  20  -60
C=CC1CC1=S.C=CCNNC>>CNN/C=C\CCCC1CC1=S  37  -29
CC(CF)CP.Cl/C=C\C1CN1>>C[C@H](CF)CP[C@H](CCl)[C@@H]1CN1  47  -25